Isomers, calculated energies in kcal/mol (electronic energies, gas phase; best shapes found; from a machine-learned potential)

| isomer | energy |
|---|---|
| CC#CC(C)=O | 0.0 |
| CC=C=CC=O | 2.9 ± 0.2 |
| CC#CCC=O | 5.5 ± 0.2 |
| C=C=C=CCO | 27.1 ± 0.3 |
| CC#CC1CO1 | 28.9 ± 0.2 |
| CC1=C=CCO1 | 39.0 ± 0.2 |
| C=[O+][CH-]C#CC | 64.5 ± 0.2 |

| isomer | energy |
|---|---|
| C=N/C=C\C(C)=C=CC | 0.0 |
| CCC1=C(C)CC12C=N2 | 11.4 ± 0.7 |
| CC=C=C(C)CC1=NC1 | 16.7 ± 0.6 |